Lowest calculated barriers found (electronic energies, gas phase; reactants and products apart; closed-shell steps only; machine-learned potential)

Reactant: C#C/C(CCC)=N/OC
Product: C=C1/C(=N/OC)CC1C
Reaction energy: -44 ± 3 kJ/mol
Barrier: 266 ± 9 kJ/mol


Reactant: N#CC/C=N\O.NC1=NC1Cl
Product: N#CC[C@@H](NO)N1C(=N)[C@H]1Cl
Reaction energy: -9 ± 3 kJ/mol
Barrier: 114 ± 3 kJ/mol

Reactant: N#CC/C=N\O.NC1=NC1Cl
Product: N=C(C/C=N\O)N1C(=N)C1Cl
Reaction energy: -6 ± 3 kJ/mol
Barrier: 125 ± 3 kJ/mol

Reactant: N#CC/C=N\O.NC1=NC1Cl
Product: N#CC[C@@H](N=O)[C@@]1(N)N[C@H]1Cl
Reaction energy: -23 ± 3 kJ/mol
Barrier: 169 ± 3 kJ/mol

Reactant: N#CC/C=N\O.NC1=NC1Cl
Product: N#C/C=C/N(O)[C@@]1(N)N[C@H]1Cl
Reaction energy: -44 ± 3 kJ/mol
Barrier: 177 ± 3 kJ/mol

Reactant: N#CC/C=N\O.NC1=NC1Cl
Product: N=C(C/C=N\O)N1C(N)=C1Cl
Reaction energy: +129 ± 3 kJ/mol
Barrier: 188 ± 3 kJ/mol


Reactant: CC(C)(Cl)[C@@H](C=O)O[C@@H]([SiH3])S
Product: CC(C)(Cl)[C@H]1CO[SiH2][C@@H](S)O1
Reaction energy: -159 ± 3 kJ/mol
Barrier: 175 ± 3 kJ/mol

Reactant: CC(C)(Cl)[C@@H](C=O)O[C@@H]([SiH3])S
Product: CC(C)(Cl)[C@@H]1O[C@@H]([SiH3])S[C@@H]1O
Reaction energy: -37 ± 3 kJ/mol
Barrier: 176 ± 3 kJ/mol

Reactant: CC(C)(Cl)[C@@H](C=O)O[C@@H]([SiH3])S
Product: CC(C)(Cl)C(O)C=O.[SiH3]C=S
Reaction energy: +52 ± 3 kJ/mol
Barrier: 176 ± 3 kJ/mol

Reactant: CC(C)(Cl)[C@@H](C=O)O[C@@H]([SiH3])S
Product: CC(C)(Cl)/C=C/O.O=C([SiH3])S
Reaction energy: +29 ± 3 kJ/mol
Barrier: 208 ± 3 kJ/mol

Reactant: CC(C)(Cl)[C@@H](C=O)O[C@@H]([SiH3])S
Product: CC(C)=C(C=O)OC([SiH3])S.Cl
Reaction energy: +58 ± 3 kJ/mol
Barrier: 217 ± 3 kJ/mol

Reactant: CC(C)(Cl)[C@@H](C=O)O[C@@H]([SiH3])S
Product: C=C(C)[C@@H](C=O)O[C@@H]([SiH3])S.Cl
Reaction energy: +88 ± 3 kJ/mol
Barrier: 228 ± 3 kJ/mol

Reactant: CC(C)(Cl)[C@@H](C=O)O[C@@H]([SiH3])S
Product: C=C(C)Cl.O/C=C\OC([SiH3])S
Reaction energy: +136 ± 3 kJ/mol
Barrier: 269 ± 3 kJ/mol


Reactant: C/C=C1\C=NC1(N)F
Product: CC=C=C/N=C(\N)F
Reaction energy: -5 ± 2 kJ/mol
Barrier: 180 ± 2 kJ/mol

Reactant: C/C=C1\C=NC1(N)F
Product: C/C=C(\C=N)C(=N)F
Reaction energy: -54 ± 2 kJ/mol
Barrier: 272 ± 2 kJ/mol